Computed reactions and their energies (gas phase, electronic energies; relative to separate molecules; products apart, ions in contact; closed-shell steps only; machine-learned potential, ±0.6 kcal/mol)

reactant: C=C(CCN)OC(C)Br
product: Br.C=COC(=C)CCN
reaction energy: 24 kcal/mol

reactant: C=C(CCN)OC(C)Br
product: C=C(C)OC(C)Br.C=N
reaction energy: 21 kcal/mol

reactant: C=C(CCN)OC(C)Br
product: C=CBr.CC(=O)CCN
reaction energy: 9 kcal/mol

reactant: C=C(CCN)OC(C)Br
product: C=CC(=C)OC(C)Br.N
reaction energy: 12 kcal/mol

reactant: C=C(CCN)OC(C)Br
product: C[C@@H](Br)O[C@@]1(C)CCN1
reaction energy: 3 kcal/mol

reactant: C=C(CCN)OC(C)Br
product: C=C(O)CCN.C=CBr
reaction energy: 21 kcal/mol

reactant: C=C(CCN)OC(C)Br
product: C=C=CCN.CC(O)Br
reaction energy: 31 kcal/mol

reactant: C=C(CCN)OC(C)Br
product: C[C@@H](Br)O[C@@H]1CCNC1
reaction energy: -8 kcal/mol


reactant: C#C/C(COc1ccccc1)=N/O
product: ONC1=C=Cc2ccccc2OC1
reaction energy: 5 kcal/mol


reactant: C/C(=N\O)C1CCC1
product: C/C(=[NH+]\[O-])C1CCC1
reaction energy: 11 kcal/mol

reactant: C/C(=N\O)C1CCC1
product: C=CCC/C(C)=N/O
reaction energy: -3 kcal/mol

reactant: C/C(=N\O)C1CCC1
product: CC(NO)=C1CCC1
reaction energy: 15 kcal/mol

reactant: C/C(=N\O)C1CCC1
product: C=C(CC)/C(C)=N/O
reaction energy: -7 kcal/mol


reactant: C/N=C\C1NS1.CC(F)C#N
product: C=N[C@@H](C(=N)[C@@H](C)F)[C@H]1NS1
reaction energy: -12 kcal/mol


reactant: NC1(C2=CC2)C=CC1
product: C=C/C=C(/N)C1=CC1
reaction energy: -19 kcal/mol

reactant: NC1(C2=CC2)C=CC1
product: C=CCC(N)=C1C=C1
reaction energy: -1 kcal/mol

reactant: NC1(C2=CC2)C=CC1
product: N[C@@]12CC[C@@H]1C21C=C1
reaction energy: 13 kcal/mol

reactant: NC1(C2=CC2)C=CC1
product: C1=CC2(C1)NC21CC1
reaction energy: -5 kcal/mol


reactant: C=C(C)OCOCN
product: C=C(C)OCO.C=N
reaction energy: 18 kcal/mol

reactant: C=C(C)OCOCN
product: C=C=C.NCOCO
reaction energy: 32 kcal/mol

reactant: C=C(C)OCOCN
product: C#CC.NCOCO
reaction energy: 31 kcal/mol

reactant: C=C(C)OCOCN
product: C=CC.NCOC=O
reaction energy: -7 kcal/mol


reactant: O/N=C(/CCCl)C1CO1
product: O=N/C(=C\CO)CCCl
reaction energy: 3 kcal/mol

reactant: O/N=C(/CCCl)C1CO1
product: C=C/C(=N/O)C1CO1.Cl
reaction energy: 19 kcal/mol

reactant: O/N=C(/CCCl)C1CO1
product: ON/C(=C\CCl)C1CO1
reaction energy: 14 kcal/mol


reactant: CC1SC=CS1.FC(F)=C1CS1
product: C=C([S-])C(F)(F)[S+]1C=CSC1C
reaction energy: 3 kcal/mol


reactant: COC(=O)C/C(=N\O)C1CCC1
product: CO.O=C1CC(C2CCC2)=NO1
reaction energy: 10 kcal/mol

reactant: COC(=O)C/C(=N\O)C1CCC1
product: C=C(N=O)C1CCC1.COC=O
reaction energy: 43 kcal/mol

reactant: COC(=O)C/C(=N\O)C1CCC1
product: C=O.O=CC/C(=N\O)C1CCC1
reaction energy: 35 kcal/mol


reactant: C=C[C@@](N)(Cl)[C@H](N)CN
product: C=CC(=[NH2+])C(N)CN.[Cl-]
reaction energy: 7 kcal/mol


reactant: C#CC(S)Cl.O[SiH2]C(O)O
product: O[SiH2][C@@H](O)O/C=C/[C@H](S)Cl
reaction energy: -34 kcal/mol

reactant: C#CC(S)Cl.O[SiH2]C(O)O
product: C=C(O[C@@H](O)[SiH2]O)[C@H](S)Cl
reaction energy: -34 kcal/mol

reactant: C#CC(S)Cl.O[SiH2]C(O)O
product: O[SiH2]/C(=C\C(O)O)C(S)Cl
reaction energy: -51 kcal/mol

reactant: C#CC(S)Cl.O[SiH2]C(O)O
product: C=C(O[SiH2]C(O)O)C(S)Cl
reaction energy: -32 kcal/mol

reactant: C#CC(S)Cl.O[SiH2]C(O)O
product: OC(O)[SiH2]OC/C(Cl)=C\S
reaction energy: -30 kcal/mol


reactant: N=C1NO[C@@H]2CCC=C[C@@H]12
product: NC1=NO[C@@H]2CCC=C[C@@H]12
reaction energy: -7 kcal/mol

reactant: N=C1NO[C@@H]2CCC=C[C@@H]12
product: C=C/C=C/C(=N)NOC=C
reaction energy: 28 kcal/mol

reactant: N=C1NO[C@@H]2CCC=C[C@@H]12
product: N#C[C@@H]1C=CCC[C@H]1ON
reaction energy: -3 kcal/mol